Computed reactions, easiest found (gas phase, electronic energies; reactants and products apart; closed-shell steps only; machine-learned potential)

Reactions of C=CC#CSC1=NC12CO2

| product | reaction energy (kcal/mol) | barrier (kcal/mol) | kind |
|---|---|---|---|
| C=CC(=C=S)C1(C#N)CO1 | -55.9 ± 0.7 | 20.3 ± 0.7 |  |
| C=CC#CS[C]/N=C1\CO1 | 9.1 ± 0.7 | 29.9 ± 0.7 | ring opening |

Reactions of C#C[C@@H](CC)C[Si@@H](CC)OC

| product | reaction energy (kcal/mol) | barrier (kcal/mol) | kind |
|---|---|---|---|
| C=C.C=C=CC[SiH](CC)OC | 24.8 ± 0.8 | 60.2 ± 0.8 | loss of ethylene |
| C#CC(CC)C[SiH2]OC.C=C | 35.1 ± 0.8 | 82.9 ± 0.8 | loss of ethylene |
| C.C#CC(CC)C[Si](=O)CC | 14.0 ± 0.8 | 89.8 ± 0.8 | loss of methane |
| C#CC(/C=[SiH]/OC)CC.CC | 52.9 ± 0.8 | 93.7 ± 0.8 | loss of ethane |
| C#C.CC/C=C/[SiH](CC)OC | 26.1 ± 0.8 | 101.8 ± 0.8 | loss of acetylene |
| C=C1[C@@H](C)[C@H]1C[Si@@H](CC)OC | 4.8 ± 0.8 | 103.5 ± 0.8 |  |

Reactions of CCCC(=O)/N=C(\O)C(F)=S

| product | reaction energy (kcal/mol) | barrier (kcal/mol) | kind |
|---|---|---|---|
| CCC/C(O)=N/C(=O)C(F)=S | -1.0 ± 0.8 | 2.8 ± 0.8 | [1,5] hydrogen shift |
| CC/C=C(\O)NC(=O)C(F)=S | 3.5 ± 0.8 | 60.8 ± 0.8 |  |
| CC/C=C(O)/N=C(\O)C(F)=S | 18.0 ± 0.8 | 74.9 ± 0.8 | [1,3] hydrogen shift |

Reactions of C=C1C=N/C(=N\S)CC1O

| product | reaction energy (kcal/mol) | barrier (kcal/mol) | kind |
|---|---|---|---|
| C=C1N=C/C(=C/O)CN1S | 11.1 ± 0.7 | 69.9 ± 0.7 | [3,3] sigmatropic shift |
| C[C@@]12C=N/C(=N\S)C[C@@H]1O2 | 10.9 ± 0.7 | 72.2 ± 0.7 |  |
| C=C(C=O)/C=N\C(C)=N/S | 14.2 ± 0.7 | 89.1 ± 0.7 |  |

Reactions of CO/C=C(\C)O.SCS

| product | reaction energy (kcal/mol) | barrier (kcal/mol) | kind |
|---|---|---|---|
| CO[C@@H](SCS)[C@@H](C)O | -24.8 ± 0.6 | 38.6 ± 0.6 | addition |

Reactions of N=C(O)C(=O)OCO

| product | reaction energy (kcal/mol) | barrier (kcal/mol) | kind |
|---|---|---|---|
| C=O.N=C(O)C(=O)O | 16.7 ± 0.6 | 24.3 ± 0.6 | loss of formaldehyde |
| NC(=O)C(=O)OCO | -12.1 ± 0.6 | 40.8 ± 0.6 | [1,3] hydrogen shift |
| N=C1OCOC1=O.O | 11.7 ± 0.6 | 68.3 ± 0.6 | loss of water |

Reactions of C[C@@H]1C[C@@H](CO)P(C)C1

| product | reaction energy (kcal/mol) | barrier (kcal/mol) | kind |
|---|---|---|---|
| C=C1CC(C)CP1C.O | 11.2 ± 0.6 | 69.2 ± 0.6 | loss of water |
| CPCC(C)C/C=C/O | 21.9 ± 0.6 | 71.7 ± 0.7 |  |
| C=O.CC1CCP(C)C1 | 20.0 ± 0.6 | 91.2 ± 0.6 | loss of formaldehyde |

Reactions of C[C@@H]1[C@@H](ON)N[C@@H]1N

| product | reaction energy (kcal/mol) | barrier (kcal/mol) | kind |
|---|---|---|---|
| C[C@@H]1C=N[C@@H]1N.NO | 19.6 ± 0.6 | 55.4 ± 0.6 |  |
| C[C@@H](C=N)[C@H](N)ON | -9.6 ± 0.6 | 60.2 ± 0.6 |  |

Reactions of CC#CN(S)C(C)C

| product | reaction energy (kcal/mol) | barrier (kcal/mol) | kind |
|---|---|---|---|
| CC=C=[N+]([S-])C(C)C | -0.1 ± 0.6 | 40.7 ± 0.6 | [1,4] hydrogen shift |
| C=CC.CC=C=NS | 9.4 ± 0.6 | 48.6 ± 0.6 | loss of propene |

Reactions of C=CC/C(P)=C(/CC)CSN

| product | reaction energy (kcal/mol) | barrier (kcal/mol) | kind |
|---|---|---|---|
| C=CCC(P)C(=C)CC.N=S | 40.5 ± 2.1 | 45.1 ± 0.8 |  |
| CC/C(CSN)=C1/CCCP1 | -23.9 ± 0.8 | 51.7 ± 2.1 |  |
| C=CC.CCC(=C=P)CSN | 28.1 ± 0.8 | 52.9 ± 0.8 | loss of propene |
| CC[C@@]1(CSN)C[C@@H]2C[C@@]21P | 8.3 ± 0.8 | 63.7 ± 2.1 |  |
| C=CC[C@@]1(P)NSC[C@H]1CC | -10.4 ± 0.8 | 68.7 ± 2.2 |  |
| C.C=CCC(=P)C(=C)CSN | 18.8 ± 0.8 | 71.7 ± 0.8 | loss of methane |

Reactions of CCCC(Cl)(CF)CSC

| product | reaction energy (kcal/mol) | barrier (kcal/mol) | kind |
|---|---|---|---|
| CCC/C(=C/SC)CF.Cl | 18.8 ± 0.7 | 53.1 ± 0.7 | loss of hydrogen chloride |
| C=C.CSCC(C)(Cl)CF | 26.0 ± 0.7 | 95.4 ± 2.1 | loss of ethylene |
| CSC[C@]1(Cl)C[C@@H](C)C1.F | 14.5 ± 0.7 | 96.8 ± 0.7 | loss of hydrogen fluoride |

Reactions of CCNCCBr.FC1C/C1=C/Cl

| product | reaction energy (kcal/mol) | barrier (kcal/mol) | kind |
|---|---|---|---|
| CCN(CCBr)[C@@H](Cl)[C@H]1C[C@H]1F | -36.4 ± 0.8 | 38.3 ± 0.8 | addition |